Computed reactions and their energies (gas phase, no zero-point energy; relative to separate molecules; products apart, ions in contact; closed-shell steps only)

**O=C1BC(O)O1.[SiH3]N1CC1**

| product | reaction energy (kJ/mol) |
|---|---|
| O=C1CN([SiH3])CBC(O)O1 | -220 ± 3 |

---

**CC1=NC(=S)CCC1**

| product | reaction energy (kJ/mol) |
|---|---|
| CC1=CCCC(S)=N1 | 5 ± 2 |
| CC1=NC(S)=CCC1 | 18 ± 2 |
| C=C1CCCC(=S)N1 | -36 ± 2 |
| CC1(N=C=S)CCC1 | 36 ± 2 |
| C=C1CCCC(S)=N1 | 10 ± 2 |

---

**CC[C@@H]1C[C@H]1[C@@](Cl)(NC)ON**

| product | reaction energy (kJ/mol) |
|---|---|
| CC[C@@H]1C[C@H]1/C(=N/C)ON.Cl | 60 ± 3 |

---

**C=NC(C)(O)SCBr**

| product | reaction energy (kJ/mol) |
|---|---|
| C/N=C(/C)O.S=CBr | 57 ± 2 |
| C=NC(C)=O.SCBr | 40 ± 2 |
| C=N.CC(=O)SCBr | 27 ± 2 |
| C=NC(=C)SCBr.O | 81 ± 2 |
| C.C=NC(=O)SCBr | 16 ± 2 |

---

**C=C[C@@](C)(F)[C@H]1C[SiH2]1**

| product | reaction energy (kJ/mol) |
|---|---|
| C[C@]1(F)[C@@H]2C[SiH2][C@H]1C2 | -93 ± 2 |
| C[C@@H]1[Si@@H]2C[C@@H]2[C@]1(C)F | -27 ± 2 |
| C=C=C(C)C1C[SiH2]1.F | 103 ± 2 |
| C=C/C(C)=C1\C[SiH2]1.F | 67 ± 2 |
| C/C=C(/C)F.C1=C[SiH2]1 | 117 ± 2 |
| C[C@@]1(F)CC[C@H]2[SiH2][C@H]21 | -81 ± 2 |

---

**CC[C@@H]1O[C@H](O)C[C@H]1O**

| product | reaction energy (kJ/mol) |
|---|---|
| CC[C@H](O)[C@H](O)CC=O | 14 ± 2 |
| CC[C@H](OC=O)[C@@H](C)O | -26 ± 2 |
| CC[C@@H](C=O)O[C@@H](C)O | 37 ± 2 |

---

**NNC(=O)Cl.S[C@@]12O[C@@H]1CS2**

| product | reaction energy (kJ/mol) |
|---|---|
| NN[C@](O)(Cl)S[C@@]12O[C@@H]1CS2 | 12 ± 3 |

---

**N#COCC(=O)S**

| product | reaction energy (kJ/mol) |
|---|---|
| N#COCC(O)=S | 7 ± 2 |
| N=C=O.S=C1CO1 | 58 ± 2 |
| C=C(S)ON=C=O | 171 ± 2 |
| N#CSC(=O)CO | -52 ± 2 |
| N#CO/C=C(/O)S | 79 ± 2 |
| COC#N.O=C=S | -44 ± 2 |

---

**O=[N+]([O-])C/C=C1\C=CC=[O+]1**

| product | reaction energy (kJ/mol) |
|---|---|
| O=[N+]1CC=C2OC=CC2O1 | 64 ± 3 |

---

**CN([C@@H](O)Cl)[C@@H](N)Br**

| product | reaction energy (kJ/mol) |
|---|---|
| CN(C=O)C(N)Br.Cl | -16 ± 2 |
| CNC(N)Br.O=CCl | 36 ± 2 |
| C[NH+](C=N)C(O)Cl.[Br-] | 113 ± 3 |

---

**CCOCC(C)(O)Cl**

| product | reaction energy (kJ/mol) |
|---|---|
| CCO/C=C(/C)O.Cl | 76 ± 2 |
| CCOCC(C)=O.Cl | 49 ± 2 |
| CCOCC(O)CCl | 28 ± 2 |
| CCO/C=C(\C)Cl.O | 75 ± 2 |
| C.CCOCC(=O)Cl | 44 ± 2 |

---

**SCN1C=C1Cl**

| product | reaction energy (kJ/mol) |
|---|---|
| C=S.ClC1=NC1 | -48 ± 2 |
| C=S.ClC1C=N1 | -51 ± 2 |
| SCN=C=CCl | -195 ± 2 |
| ClC1=NC[SH+][CH-]1 | -142 ± 2 |
| [S-]C[NH+]1C=C1Cl | 95 ± 2 |